Calculated start, saddle point and product (electronic energies, gas phase; from a machine-learned potential, ±1.3 kcal/mol)

S=NC1OC[SiH2]1 → [S-][N+]1=COC[SiH2]1 ([1,2] shift of a group)

Start (Å)
S 2.671 1.645 0.569
N 1.184 1.450 0.086
C 0.390 0.468 0.760
O -1.008 0.717 0.582
C -1.344 -0.035 -0.624
Si 0.192 -1.083 -0.347
H 0.633 0.376 1.819
H -2.330 -0.477 -0.513
H -1.326 0.616 -1.499
H 1.176 -1.326 -1.416
H -0.041 -2.306 0.439

Saddle point (Å), 21 kcal/mol above the start
S 2.508 0.622 0.563
N 1.206 1.650 0.460
C 0.113 0.904 0.698
O -1.109 1.113 0.087
C -1.306 -0.219 -0.506
Si 0.543 -0.806 -0.333
H 0.054 0.442 1.685
H -2.040 -0.772 0.079
H -1.667 -0.085 -1.525
H 1.191 -0.676 -1.643
H 0.701 -2.129 0.291

Product (Å), -46 kcal/mol from the start
S 2.644 0.199 1.171
N 1.003 0.254 0.630
C 0.023 0.980 1.048
O -1.184 0.887 0.493
C -1.238 -0.098 -0.590
Si 0.525 -0.802 -0.698
H 0.122 1.693 1.853
H -2.001 -0.820 -0.311
H -1.573 0.437 -1.475
H 1.238 -0.471 -1.934
H 0.637 -2.215 -0.331

Changing bonds at start, saddle and product (Å; atoms numbered as listed): C3–Si6 1.92, 2.04, 2.55; N2–Si6 2.75, 2.67, 1.76


C=C1C(O)=C(O)C1(O)F → C=C1C(=O)C(O)=C1O.F (loss of hydrogen fluoride)

Start (Å)
C 1.038 -1.323 -1.353
C 0.409 -0.583 -0.443
C -0.435 -0.795 0.724
O -0.867 -1.946 1.256
C -0.578 0.525 0.978
O -1.237 1.224 1.918
C 0.271 0.920 -0.192
O -0.372 1.717 -1.113
F 1.468 1.532 0.138
H 1.623 -0.862 -2.134
H 0.985 -2.401 -1.323
H -1.418 -1.754 2.020
H -1.186 2.159 1.705
H 0.171 1.767 -1.905

Saddle point (Å), 35 kcal/mol above the start
C 0.841 -1.476 -1.471
C 0.238 -0.705 -0.573
C -0.430 -0.836 0.728
O -0.655 -1.914 1.453
C -0.694 0.506 0.834
O -1.278 1.254 1.768
C -0.082 0.748 -0.450
O -0.213 1.687 -1.334
F 1.484 1.804 0.076
H 1.255 -1.036 -2.364
H 0.936 -2.540 -1.317
H -1.101 -1.672 2.272
H -1.085 2.180 1.585
H 0.656 2.181 -0.932

Product (Å), -16 kcal/mol from the start
C 0.524 -1.802 -1.668
C 0.199 -0.939 -0.711
C -0.395 -0.962 0.629
O -0.824 -1.990 1.342
C -0.323 0.399 0.810
O -0.672 1.200 1.809
C 0.283 0.551 -0.518
O 0.688 1.489 -1.182
F 0.215 3.338 0.446
H 0.967 -1.448 -2.586
H 0.350 -2.861 -1.547
H -1.157 -1.678 2.190
H -0.440 2.112 1.551
H 0.459 2.769 -0.288

Bond lengths, start to saddle to product (Å; atoms in order): C7–F9 1.38, 1.96, 2.95; O8–H14 0.96, 1.08, 1.58; F9–H14 2.43, 1.36, 0.96